[R]C(=C)C with hydrogen fluoride (addition): calculated barriers for 13 substituents R (electronic energies, gas phase; relative to separate molecules; closed-shell steps only; lowest routes found; ±0.5 kcal/mol)

R = trimethylsilyl: C=C(C)[Si](C)(C)C.F → CC(CF)[Si](C)(C)C

R,barrier relative to R = H / kcal/mol,reaction energy / kcal/mol
methylthio,+4.1,-9.1
amino,+7.8,-7.2
trimethylsilyl,-2.4,-10.8
dihydroxyboryl,-0.5,-9.9
allyl,+1.6,-11.0
2-oxopropyl,+0.3,-12.1
hydroxymethyl,+0.8,-11.8
tert-butyl,+1.0,-10.0
4-chlorophenyl,+3.5,-9.6
H,0.0,-12.9
4-fluorophenyl,+3.5,-9.7
oxiranyl,+2.3,-11.0
cyanomethyl,+3.9,-11.8
(R = H: 50.2 kcal/mol)